Calculated reactions (gas phase, electronic energies; relative to separate molecules)

C=C/C([SiH2]CC)=[C:1](/[OH:2])[Br:3]>>C=CC([SiH2]CC)=[C:1]=[O:2].[BrH:3]
broken C1–Br3, O2–H4; formed Br3–H4
activation energy 1.56 ± 0.03 eV

CC[SiH2]/C(C=[CH2:1])=[C:2](\O)Br>>CC[SiH2]C1=C[CH2:1][C:2]1(O)Br
formed C1–C2
activation energy 1.78 ± 0.03 eV

C=C/[C:1]([SiH2]CC)=C(\Br)[OH:2]>>C=C[CH:1]([SiH2]CC)C(Br)=[O:2]
broken O2–H3; formed C1–H3
activation energy 2.22 ± 0.03 eV

CC[SiH2:2]/C(C=[CH2:1])=C(\O)Br>>CC[SiH-:2]/C(=C\[CH3:1])C(=[OH+])Br
broken Si2–H3; formed C1–H3
activation energy 2.55 ± 0.09 eV

---

O=C1CC[NH:1][CH2:2][NH:3]S1>>O=C(CC[NH2:1])S[N:3]=[CH2:2]
broken N1–C2, N3–H4; formed N1–H4
activation energy 2.15 ± 0.02 eV

C1NSC(=[O:1])[CH2:2][CH2:3][NH:4]1>>C(NSC([OH:1])=[CH2:2])[N:4]=[CH2:3]
broken C2–C3, N4–H5; formed O1–H5
activation energy 2.41 ± 0.02 eV

O=C1SNC[NH:2]C[CH2:1]1>>[O-]C1=[CH:1]C[NH2+:2]CNS1
broken C1–H3; formed N2–H3
activation energy 2.52 ± 0.02 eV

O=C1CC[NH:1][CH2:2][NH:3]S1>>O=C(CC[N:1]=[CH2:2])S[NH2:3]
broken N1–H4, C2–N3; formed N3–H4
activation energy 2.64 ± 0.03 eV

C1CC(=[O:1])[S:4][NH:3][CH2:2]N1>>C(CC([OH:1])=[S:4])N[CH:2]=[NH:3]
broken C2–H5, N3–S4; formed O1–H5
activation energy 2.72 ± 0.03 eV

C1C[NH:3]CNS[C:2]1=[O:1]>>C1C[N:3]2CNS[C:2]12[OH:1]
broken N3–H4; formed O1–H4, C2–N3
activation energy 2.76 ± 0.02 eV

---

BrCC1C[C:2]1=[O:1].C=[C:3]=C1C[PH:4]1>>C=[C:3](C1=[P:4]C1)[C@@:2]1([OH:1])C[C@@H]1CBr
broken P4–H5; formed O1–H5, C2–C3
activation energy 1.10 ± 0.04 eV

C=C=C1C[PH:3]1.O=[C:1]1C(CBr)[CH2:2]1>>C=C=C1C[P:3]1[C:1](=O)C(CBr)[CH3:2]
broken C1–C2, P3–H4; formed C1–P3, C2–H4
activation energy 1.64 ± 0.04 eV

BrC[CH:2]1CC1=[O:1].C=[C:3]=[C:4]1CP1>>C=[C:3]([O:1]C1=[C:2](CBr)C1)[CH:4]1CP1
broken C2–H5; formed O1–C3, H5–C4
activation energy 1.97 ± 0.03 eV

BrCC1C(=[O:1])[CH2:2]1.C=[C:3]=[C:4]1CP1>>C=[CH:3][C@:4]1([O:1]C2=[CH:2][C@@H]2CBr)CP1
broken C2–H5; formed O1–C4, H5–C3
activation energy 2.10 ± 0.03 eV